Partners for N#C/C=C\C(=O)O: lowest calculated barriers found (gas phase, electronic energies; relative to separate molecules; machine-learned potential, ±0.7 kcal/mol)

| partner | products | barrier (kcal/mol) | reaction energy (kcal/mol) |
|---|---|---|---|
| dimethylborane | CB(C)/N=C\C=C/C(=O)O | 12 | -41 |
| nitrone | CN1CN=C(/C=C\C(=O)O)O1 | 13 | -23 |
| formonitrile oxide | O=C(O)/C=C\c1ncno1 | 14 | -52 |
| phosphaethene | O=C(O)C1C=C=NPC1 | 24 | -5 |
| cyclopentadiene | O=C(O)/C=C\C1=N[C@@H]2C=C[C@H]1C2 | 25 | -7 |
| hydrogen sulfide | N#CC(S)C=C(O)O | 28 | 4 |
| hydrogen fluoride | N#C/C=C\C(O)(O)F | 35 | 3 |
| formic acid | N#CCC(OC=O)C(=O)O | 37 | -14 |
| methanethiol | CSC(C#N)CC(=O)O | 43 | -24 |
| methanol | COC(C#N)CC(=O)O | 47 | -17 |